Computed reactions, easiest found (gas phase, electronic energies; reactants and products apart; closed-shell steps only; from a machine-learned potential)

**CS[C@]12C[C@H]1CN2**

| product | barrier (eV) | reaction energy (eV) | kind |
|---|---|---|---|
| C=CCC(=N)SC | 1.34 ± 0.09 | -1.20 ± 0.02 |  |
| CSC1=NCC1C | 3.09 ± 0.02 | -0.88 ± 0.02 |  |

**C#C[C@H](C=C)[C@@](C)(S)OC**

| product | barrier (eV) | reaction energy (eV) | kind |
|---|---|---|---|
| C#CC(C=C)C(C)=S.CO | 1.78 ± 0.03 | 0.64 ± 0.03 | loss of methanol |
| C#C/C=C/C.C=C(S)OC | 2.61 ± 0.03 | 0.83 ± 0.03 |  |
| C=C(S)OC.C=C=CC=C | 2.69 ± 0.03 | 0.83 ± 0.03 |  |
| C#C[C@@H]1CCS[C@@]1(C)OC | 2.83 ± 0.09 | -0.93 ± 0.03 |  |
| C#C.C=C=CC(C)(S)OC | 2.98 ± 0.03 | 1.64 ± 0.03 | loss of acetylene |
| COC(C)(S)C1=CCC=C1 | 3.10 ± 0.03 | -1.61 ± 0.03 |  |

**C=C/C(=C\C)C(=C)CC**

| product | barrier (eV) | reaction energy (eV) | kind |
|---|---|---|---|
| C=C/C(=C\C)C1(C)CC1 | 3.36 ± 0.09 | 0.27 ± 0.02 |  |
| C#CCC.CC=C=CC | 3.66 ± 0.02 | 2.16 ± 0.02 |  |

**FCC1(S)NS1.N=C(S)Cl**

| product | barrier (eV) | reaction energy (eV) | kind |
|---|---|---|---|
| N[C@](S)(Cl)N1S[C@]1(S)CF | 1.80 ± 0.03 | -0.30 ± 0.03 | addition |

**CNC/N=C(\Cl)ONN**

| product | barrier (eV) | reaction energy (eV) | kind |
|---|---|---|---|
| CNCNC(=O)Cl.N=N | 0.17 ± 0.03 | -1.46 ± 0.03 |  |
| NNO/C=N/CNCCl | 2.04 ± 0.03 | -0.17 ± 0.03 |  |

**O=CN1CCN=C2CCOC21**

| product | barrier (eV) | reaction energy (eV) | kind |
|---|---|---|---|
| C=NC1=COCC1.C=NC=O | 2.75 ± 0.03 | 2.30 ± 0.03 | retro-[4+2] cycloaddition |
| C1=N[C@]23CCO[C@H]2N(C1)CO3 | 3.03 ± 0.03 | 0.80 ± 0.03 |  |
| O[C@H]1N2CC=N[C@@]13CCO[C@@H]23 | 3.07 ± 0.03 | 1.56 ± 0.03 |  |
| CCC1=NCCN(C=O)C1=O | 3.37 ± 0.09 | -0.82 ± 0.03 |  |
| O=CN1C=C(CCO)N=CC1 | 3.41 ± 0.03 | 0.17 ± 0.03 |  |
| C1CNC2OCCC2=N1.[C-]#[O+] | 3.67 ± 0.03 | 0.72 ± 0.03 | loss of carbon monoxide |
| C1=N[C@]23CCO[C@@H]2N(C1)CO3 | 3.72 ± 0.03 | 1.41 ± 0.03 |  |